Addition, calculated (gas phase, electronic energies; relative to separate molecules; closed-shell steps only)

barrier in kcal/mol
CC#CCN=N.N#C[C@@H]1C[C@@H]1N → C=C=C(CN=N)C(=N)[C@@H]1C[C@@H]1N: 40.2 ± 0.8
CC#CSC=O.Sc1c[nH]oss1 → C/C(=C\SC=O)C1(S)C=NOSS1: 39.7 ± 1.0
C#C[C@H]1[C@H]2C[C@@H]12.C1NNCON1 → C=C([C@@H]1[C@@H]2C[C@@H]21)N1CNNCO1: 74.6 ± 2.2
C=CC1CC1=O.C=CCSP → C[C@@H](C/C=C/SP)[C@H]1CC1=O: 38.6 ± 0.8
C#C/C(Cl)=C/C.SC1(Cl)CCN1 → CCC(Cl)=C=CSC1(Cl)CCN1: 37.8 ± 0.8
CN1C=CSC1.OC/C(O)=N\O → CN1CSC[C@@H]1[C@](O)(CO)N=O: 25.4 ± 0.8